Ring closure (ring of 4), calculated (gas phase, no zero-point energy; closed-shell steps only; ±2 kJ/mol)

(barrier; kJ/mol)
FC(=S)C1=C2CC2S1 → FC1=C2S[C@H]3C[C@@]23S1: 87
C=C=C=C(F)N=C=O → C=C=C1C(=O)N=C1F: 124
C=NC(=C)/C(O)=C(/N)S → C=NC1=C(O)C(N)(S)C1: 146
C=C=C/C(=C\C)C(=C)N([SiH3])S → C=C1C=C(C(=C)N([SiH3])S)C1C: 162
C=NC(=C)/C(=C\C)C(=N)N → C=NC1=C(C(=N)N)C(C)C1: 185
C=C/C(SC)=C(\O)S → CSC1=CCC1(O)S: 204
N=C/C(S)=C/O → OC1NC=C1S: 207
CC(C)=C(C)/C=C\F → CC1=CC(F)C1(C)C: 211
C=C(C)C1=CN=CC1 → CC1=C2CC=NC2C1: 216
N/C=C(Br)\C=C/O → N[C@H]1C(Br)=C[C@@H]1O: 261
CCC1=C(C)OCC/C1=C\F → CCC1=C2CCO[C@]1(C)[C@@H]2F: 303
C=C1NCCC=C1C → CC1=C2CC1CCN2: 357